Loss of carbon monoxide, calculated (gas phase, no zero-point energy; products apart; closed-shell steps only)

barrier, reaction energy in kcal/mol
- CC1CCNC1=C=O → CC1=CNCC1.[C-]#[O+]: 67.4 ± 0.6, -9.3 ± 0.6
- CC[SiH](C)C(=O)CP → CC[SiH](C)CP.[C-]#[O+]: 54.5 ± 0.6, -2.6 ± 0.6
- O=C1[C@@H]2CO[C@H]1[C@H]2O → C=CC(O)C=O.[C-]#[O+]: 43.4 ± 0.5, -14.5 ± 0.3
- C#C[C@](C)(NC)[C@@H](C)C(=O)[SiH3] → C#CC(C)(CC)N(C)[SiH3].[C-]#[O+]: 87.5 ± 0.8, -12.1 ± 0.8
- O=C1S[C@H]2[C@H](Cl)[C@@]12F → F/C(C=S)=C\Cl.[C-]#[O+]: 45.4 ± 0.6, -4.7 ± 0.6
- C=C(C=O)OC=O → CC(=O)C=O.[C-]#[O+]: 49.3 ± 0.3, -1.7 ± 0.3